Easiest reactions found, calculated (gas phase, electronic energies; relative to separate molecules)

product, barrier, reaction energy (kcal/mol)

C=C=C=CF.CP1[C@@H]2CC[C@@H]21
C=C=C1[C@@H]2CC[C@@H]2P(C)[C@H]1F	43.8 ± 2.2	-56.0 ± 0.8
C=C=C(CF)[C@@H]1C[C@H]2[C@@H]1P2C	49.2 ± 2.1	-38.0 ± 0.8
C=C1/C(=C/F)CC[C@@H]2[C@H]1P2C	74.7 ± 2.2	-78.0 ± 0.8
C=C1CC[C@@H]2[C@H](/C1=C/F)P2C	76.7 ± 2.2	-76.5 ± 0.8